Calculated reactions, lowest barriers found (electronic energies, gas phase; relative to separate molecules; products apart, ions in contact; closed-shell steps only)

CC#CO[C@H]1O[C@H]1N
- CC#CO.N=CC=O: Ea = 15.7 ± 0.6 kcal/mol, ΔE = -0.5 ± 0.6 kcal/mol
- C[C@@H]1[C]O[C@H]2O[C@H]2N1: Ea = 67.4 ± 2.1 kcal/mol, ΔE = 13.2 ± 0.6 kcal/mol


C=C(C)C#CCCl
- C=C=C(Cl)C(=C)C: Ea = 56.5 ± 0.5 kcal/mol, ΔE = -1.0 ± 0.5 kcal/mol  ([1,3] shift of a group)
- CC(C)=C=C=CCl: Ea = 68.3 ± 0.5 kcal/mol, ΔE = 6.6 ± 0.5 kcal/mol  ([1,5] hydrogen shift)
- CC1=CC/1=C/CCl: Ea = 110.5 ± 0.5 kcal/mol, ΔE = 18.6 ± 0.5 kcal/mol


CCC(=S)CC(=O)O
- C=C(S)CC.O=C=O: Ea = 30.8 ± 0.6 kcal/mol, ΔE = -3.2 ± 0.6 kcal/mol  (loss of carbon dioxide)
- CC/C(S)=C\C(=O)O: Ea = 52.1 ± 0.6 kcal/mol, ΔE = -1.5 ± 0.6 kcal/mol  ([1,3] hydrogen shift)
- CCC1=CC(O)(O)S1: Ea = 62.7 ± 0.6 kcal/mol, ΔE = 26.7 ± 0.6 kcal/mol
- CCC(=S)C=C(O)O: Ea = 62.7 ± 0.6 kcal/mol, ΔE = 2.6 ± 0.6 kcal/mol  ([1,3] hydrogen shift)
- CCC(C)=S.O=C=O: Ea = 72.8 ± 0.6 kcal/mol, ΔE = -8.0 ± 0.6 kcal/mol  (loss of carbon dioxide)
- OC1(O)CCC(=S)C1: Ea = 84.1 ± 0.6 kcal/mol, ΔE = 5.9 ± 0.6 kcal/mol


CS[C@H]1CC[C@H](O)O1
- CSC(O)CCC=O: Ea = 46.9 ± 0.6 kcal/mol, ΔE = 5.9 ± 0.6 kcal/mol
- CCC(OC=O)SC: Ea = 83.9 ± 0.6 kcal/mol, ΔE = -3.4 ± 0.6 kcal/mol


CC(C)([OH2+])C(F)F
- C=C(C)C(F)F.[OH3+]: Ea = 21.6 ± 0.5 kcal/mol, ΔE = 11.5 ± 0.5 kcal/mol
- CC1(C)[OH+]C1F.F: Ea = 33.4 ± 0.5 kcal/mol, ΔE = 11.9 ± 0.5 kcal/mol  (loss of hydrogen fluoride)


C=C(O)C(F)(Cl)SCC
- C=C([O-])/C(Cl)=[S+]\CC.F: Ea = 38.6 ± 0.6 kcal/mol, ΔE = 41.2 ± 0.6 kcal/mol  (loss of hydrogen fluoride)
- C/C(O)=C(\F)Cl.CC=S: Ea = 44.3 ± 0.6 kcal/mol, ΔE = 22.3 ± 0.6 kcal/mol
- C/C(O)=C(/F)Cl.CC=S: Ea = 45.4 ± 0.6 kcal/mol, ΔE = 22.5 ± 0.6 kcal/mol
- CCSC(F)(Cl)C(C)=O: Ea = 63.3 ± 0.6 kcal/mol, ΔE = -9.0 ± 0.6 kcal/mol  ([1,3] hydrogen shift)
- C=C.C=C(O)C(F)(S)Cl: Ea = 76.5 ± 0.6 kcal/mol, ΔE = 29.6 ± 0.6 kcal/mol  (loss of ethylene)
- CCS[C@]1(O)C[C@@]1(F)Cl: Ea = 77.2 ± 2.1 kcal/mol, ΔE = 14.4 ± 0.6 kcal/mol
- C[C@]1(O)CCS[C@@]1(F)Cl: Ea = 90.2 ± 0.7 kcal/mol, ΔE = -21.7 ± 0.6 kcal/mol
- C=C=O.CCSC(F)Cl: Ea = 100.7 ± 0.6 kcal/mol, ΔE = 17.9 ± 0.6 kcal/mol  (loss of ketene)


CC[C@]1(F)[C@@H](C)CN=C[C@H]1N
- CC[C@@]1(F)C=CN=C[C@@H]1C.N: Ea = 54.9 ± 0.8 kcal/mol, ΔE = 14.5 ± 0.8 kcal/mol  (loss of ammonia)
- CC[C@](F)(C(C)C)[C@H](N)C#N: Ea = 87.4 ± 2.1 kcal/mol, ΔE = 0.6 ± 0.8 kcal/mol


C/C=C/OCC.C=COC(=O)F
- CCO[C@H](CC=O)[C@H](C)C(=O)F: Ea = 35.2 ± 0.8 kcal/mol, ΔE = -30.7 ± 0.8 kcal/mol
- C=C[C@H](OCC)[C@@H](C)OC(=O)F: Ea = 39.2 ± 0.8 kcal/mol, ΔE = -24.6 ± 0.8 kcal/mol  (addition)
- C=CC(CCOC(=O)F)OCC: Ea = 40.1 ± 0.8 kcal/mol, ΔE = -23.3 ± 0.8 kcal/mol  (addition)
- C=CO[C@](O)(F)[C@H](C=C)OCC: Ea = 45.7 ± 0.8 kcal/mol, ΔE = 2.5 ± 0.8 kcal/mol  (addition)
- C=C[C@H](C)[C@@H](OCC)OC(=O)F: Ea = 48.2 ± 2.2 kcal/mol, ΔE = -29.3 ± 0.8 kcal/mol
- C[C@H]1COCCC[C@@H]1OC(=O)F: Ea = 76.3 ± 2.2 kcal/mol, ΔE = -41.1 ± 0.8 kcal/mol


O[Si]1(O)COCC(Br)S1
- O[Si]1(O)COC[CH-][S+]1Br: Ea = 36.6 ± 0.7 kcal/mol, ΔE = 25.0 ± 0.6 kcal/mol  ([1,2] shift of a group)
- [O-][Si]1(O)COCC(Br)[SH+]1: Ea = 50.0 ± 0.6 kcal/mol, ΔE = 43.3 ± 0.6 kcal/mol  ([1,3] hydrogen shift)
- [O-][Si@]1([OH2+])COC[C@@H](Br)S1: Ea = 51.3 ± 0.6 kcal/mol, ΔE = 43.5 ± 0.6 kcal/mol  ([1,3] hydrogen shift)
- O[Si](O)(S)CO/C=C/Br: Ea = 72.2 ± 2.1 kcal/mol, ΔE = 14.5 ± 0.6 kcal/mol


CCC(O)(CO)C(C)=O
- CC[C@]1(CO)O[C@]1(C)O: Ea = 49.5 ± 0.4 kcal/mol, ΔE = 21.1 ± 0.4 kcal/mol
- CC[C@]1(O)CO[C@]1(C)O: Ea = 55.7 ± 0.4 kcal/mol, ΔE = 15.6 ± 0.4 kcal/mol
- CCC(O)(CO)CC=O: Ea = 87.2 ± 0.4 kcal/mol, ΔE = 7.7 ± 0.4 kcal/mol
- C.CCC1(O)COC1=O: Ea = 88.2 ± 0.4 kcal/mol, ΔE = 15.2 ± 0.4 kcal/mol  (loss of methane)
- C[C@]1(O)CC[C@@]1(O)CO: Ea = 92.0 ± 0.4 kcal/mol, ΔE = 16.8 ± 0.4 kcal/mol
- CC.CC(=O)C(=O)CO: Ea = 94.6 ± 0.4 kcal/mol, ΔE = 17.6 ± 0.4 kcal/mol  (loss of ethane)


CCC(C)(F)C(N)(O)O
- CCC(C)(F)C(=O)O.N: Ea = 35.3 ± 0.6 kcal/mol, ΔE = -1.0 ± 0.6 kcal/mol  (loss of ammonia)
- CCC(C)(F)C(N)=O.O: Ea = 37.2 ± 0.6 kcal/mol, ΔE = -6.4 ± 0.6 kcal/mol  (loss of water)
- CCC(C)(F)C(=N)O.O: Ea = 52.4 ± 0.7 kcal/mol, ΔE = 6.4 ± 0.6 kcal/mol  (loss of water)
- C=C(CC)C(N)(O)O.F: Ea = 59.2 ± 0.7 kcal/mol, ΔE = 18.5 ± 0.6 kcal/mol  (loss of hydrogen fluoride)
- CCC(C)F.NC(=O)O: Ea = 74.4 ± 0.6 kcal/mol, ΔE = -8.2 ± 0.6 kcal/mol
- CC(C)(CF)C(N)(O)O: Ea = 78.6 ± 0.6 kcal/mol, ΔE = 3.1 ± 0.6 kcal/mol


N[N+]1([BH-]2CCC2=O)C(O)C1Cl
- [NH3+]N([BH-]1CCC1=O)C(Cl)C=O: Ea = 11.4 ± 0.8 kcal/mol, ΔE = -13.0 ± 0.8 kcal/mol